Computed reactions, easiest found (gas phase, no zero-point energy; relative to separate molecules; closed-shell steps only; ±1 kcal/mol)

{"reactant": "CC(=O)/C=C\\C(F)F.Nc1ccccc1", "reactions_kcal_mol": [{"product": "CC(=O)[C@@H]1[C@H](C(F)F)[C@H]2C=C[C@]1(N)C=C2", "barrier": 24.9, "reaction_energy": 1.7, "type": "[4+2] cycloaddition"}, {"product": "CC(O)(/C=C\\C(F)F)Nc1ccccc1", "barrier": 41.3, "reaction_energy": -5.3, "type": "addition"}]}


{"reactant": "C#C/C=C/C(C)=O.Nc1ccccc1", "reactions_kcal_mol": [{"product": "CC(=O)[C@@H]1C=C=C[C@H]2C=CC=C(N)[C@H]21", "barrier": 40.7, "reaction_energy": 16.4, "type": "[4+2] cycloaddition"}, {"product": "CC(=O)[C@@H]1C=C=C[C@@]2(N)C=CC=C[C@@H]12", "barrier": 48.6, "reaction_energy": 22.9, "type": "[4+2] cycloaddition"}]}


{"reactant": "C=CC(=O)CCC.Nc1ccccc1", "reactions_kcal_mol": [{"product": "CCCC(=O)[C@@H]1C[C@@H]2C=C[C@H]1C(N)=C2", "barrier": 29.8, "reaction_energy": 1.7, "type": "[4+2] cycloaddition"}]}


{"reactant": "C=CC(=O)CC(F)(F)F.Nc1ccccc1", "reactions_kcal_mol": [{"product": "Nc1ccccc1C/C=C(/O)CC(F)(F)F", "barrier": 71.6, "reaction_energy": -15.4, "type": "addition"}]}